Calculated relative energies of isomers, kcal/mol (gas phase, no zero-point energy; best shapes found; machine-learned potential)

C/N=C(\C)C(C)=S < C=C(C=S)N(C)C < CC(=C=S)N(C)C < C=[N+](C)/C(C)=C/[S-] < CC1=C(N(C)C)S1 < CN(C)C1=C(S)C1
0, 15 ± 1, 21 ± 1, 27 ± 1, 39 ± 1, 45 ± 1

CC(=O)N1OCNC1C < C/C=N/CO/N=C(/C)O < C/C=N\CO/N=C(/C)O < C=N[C@H](C)[C@@](C)(O)N=O < C=[N+]=C(C)C(C)(O)N[O-]
0, 10 ± 1, 15 ± 1, 31 ± 1, 51 ± 1

C=C(CC)C1C=CCCC1 ≈ CC/C=C/C1C=CCCC1 < C1=CC(C2CCC2)CCC1 < CC/C=C\C=C\C1CCC1
0, 0, 5 ± 1, 22 ± 1

CC(C)C1SN(C)CC1=O < CC(C)=CC(=O)CN(C)S < C=C(C)/C=C(\O)CN(C)S < CC(C)=C/C(O)=C\N(C)S < CC(C)=C=C(O)CN(C)S < CC(C)/C=C(\[O-])C[N+](C)=S
0, 12 ± 1, 20 ± 1, 24 ± 1, 39 ± 1, 42 ± 2

CS(=O)(=O)C1CC=CCC1 < C=S(=O)(O)C1CC=CCC1 < CS(=O)(O)=C1CC=CCC1 < CS1(=O)=CC/C=C\CCO1
0, 46 ± 1, 51 ± 1, 63 ± 1

C[C@H]1[C@@H]2CCN=C2N1N < C=C1/C(=N\C)N(N)C1C < C=NC1=C(C)C(C)N1N
0, 7 ± 1, 15 ± 1